Computed barriers and reaction energies (electronic energies, gas phase; products apart; machine-learned potential, ±2 kJ/mol)

reactant: CCC(=C(N)[NH2:3])[CH2:1][NH2:2]
product: CCC(C(N)=[NH:3])=[CH2:1].[NH3:2]
bonds: broken C1–N2, N3–H4; formed N2–H4
barrier: 136 kJ/mol
reaction energy: 19 kJ/mol

reactant: CCC(CN)=C([NH2:1])[NH2:2]
product: CC/C(CN)=C(\[NH-:1])[NH3+:2]
bonds: broken N1–H3; formed N2–H3
barrier: 216 kJ/mol
reaction energy: 153 kJ/mol

reactant: CCC(CN)=C([NH2:1])[NH2:2]
product: CC/C(CN)=C(/[NH-:1])[NH3+:2]
bonds: broken N1–H3; formed N2–H3
barrier: 231 kJ/mol
reaction energy: 191 kJ/mol

reactant: NCC(=C(N)[NH2:3])[CH2:2][CH3:1]
product: NCC(C(N)=[NH:3])=[CH2:2].[CH4:1]
bonds: broken C1–C2, N3–H4; formed C1–H4
barrier: 289 kJ/mol
reaction energy: 41 kJ/mol